Isomers, calculated energies in kJ/mol (gas phase, no zero-point energy; best shapes found)

OC1=CCN=CC1=S < O=C1C(S)=CN2CC12 < O=C1C(=S)CN2CC12 < C=C(S)C(=O)C1C=N1 < O=C1C([S-])=C[NH+]2CC12 < OC1=C2CN2CC1=S < O[C@]12C(=S)CN3[C@H]1[C@@H]32 < [O-][C@@H]1C(=S)C=[N+]2C[C@@H]12
0, 73 ± 2, 109 ± 2, 179 ± 2, 218 ± 2, 222 ± 2, 246 ± 2, 373 ± 9

C=C(C)N([SiH3])S < [SiH3]N1CC1CS < C=CCN([SiH3])S < [SiH3]CC/C=N/S < [SiH3]N(S)C1CC1 < CC[CH-][N+](=[SiH2])S < [SiH3][NH+](S)C1[CH-]C1
0, 22 ± 2, 26 ± 2, 41 ± 2, 47 ± 2, 140 ± 2, 377 ± 2

C=C=C1SC(=O)C(Br)S1 < CC(=C=S)SC(Br)=C=O < CC#CSC(=O)C(=S)Br < CC#COC(=S)C(=S)Br
0, 71 ± 3, 75 ± 3, 182 ± 3

B[C@@H]1C[C@@H](N=C)NC1=O < B[C@@H]1C[C@H](N=C)NC1=O < BC1=C(O)NC(N=C)C1 < BC1=CC(N)NCC1=O < BC1=CCC(N)=NCO1 < BC(=C=O)CC(N)N=C < BC(=C)C(=O)C/N=C/N < B/C(=C\[O-])CC(N)=[N+]=C
0, 5 ± 3, 20 ± 3, 35 ± 3, 56 ± 3, 60 ± 3, 73 ± 3, 160 ± 3